Partners for C=C(C)C1CS1: lowest calculated barriers found (gas phase, electronic energies; relative to separate molecules; closed-shell steps only; machine-learned potential)

| partner | products | barrier (kJ/mol) | reaction energy (kJ/mol) |
|---|---|---|---|
| formaldehyde oxide | C[C@]1([C@@H]2CS2)CCOO1 | -11 ± 3 | -283 ± 3 |
| 1,3-butadiene | C[C@]1([C@H]2CS2)CC=CCC1 | 100 ± 3 | -178 ± 3 |
| boron trifluoride | C[C@](F)(CB(F)F)[C@@H]1CS1 | 109 ± 3 | 61 ± 3 |
| pyridine | C[C@]1([C@@H]2CS2)C[C@@H]2C=C[C@H]1N=C2 | 132 ± 4 | -15 ± 4 |
| N,N-dimethylvinylamine | C=C(CCCN(C)C)C1CS1 | 151 ± 3 | -71 ± 3 |
| furan | CC1=CCS[C@H]2C=CO[C@H]2C1 | 153 ± 9 | -95 ± 3 |
| aniline | C[C@]1([C@@H]2CS2)C[C@H]2C=C[C@@H]1C=C2N | 165 ± 4 | 11 ± 4 |
| hydrogen sulfide | CC(C)(S)C1CS1 | 170 ± 2 | -94 ± 2 |
| pyrrole | CC1=CCS[C@H]2NC=C[C@H]2C1 | 172 ± 3 | -58 ± 3 |
| imidazole | CC(C)([C@H]1C=NC=N1)[C@H]1CS1 | 182 ± 3 | -37 ± 3 |
| hydroxylamine | CC(C)(ON)C1CS1 | 198 ± 2 | -80 ± 2 |
| ethanol | CCOC(C)(C)C1CS1 | 207 ± 3 | -71 ± 3 |
| hydrazine | C[C@H](CNN)[C@@H]1CS1 | 211 ± 2 | -74 ± 2 |
| trimethylamine | C[C@H](CCN(C)C)[C@H]1CS1 | 393 ± 3 | -102 ± 3 |